Partners for C=C/C=C/CCO: lowest calculated barriers found (electronic energies, gas phase; relative to separate molecules; closed-shell steps only; ±2 kJ/mol)

barrier and reaction energy in kJ/mol
ammonia → C/C=C\C(N)CCO   189   -41
boron trifluoride → OCCC(F)/C=C/CB(F)F   255   87
phosphine → C/C=C\C(P)CCO   148   -85
hydroxylamine → OCCC/C=C\CNO   162   -58
2-methoxybutadiene → C=C(OC)[C@@H]1CC=C[C@H](CCO)C1   100   -164
acetic acid → CC(=O)OC(C)/C=C/CCO   152   -53
ethanol → CCOC/C=C\CCCO   225   -52
1,3-butadiene → C=C[C@@H]1CCC=C[C@@H]1CCO   97   -149